Isomers by computed energy, kcal/mol (electronic energies, gas phase; best shapes found; from a machine-learned potential)

CN/N=C1/CC1=S < C/N=N/C1=C(S)C1 < CN/N=C1C=C\1S
0.0, 10.0 ± 0.5, 11.0 ± 0.5

C=CC(=O)C(C)(O)CN < C[C@@H]1O[C@@](C)(CN)C1=O < C=C[C@@]1(O)NC[C@@]1(C)O < CC1(CN)[OH+]CC=C1[O-]
0.0, 6.5 ± 0.6, 16.9 ± 0.6, 41.1 ± 0.6

C=CC1(CO)CCO1 < CC1OC/C1=C\CO < C[C@@H]1OC[C@]12CCO2
0.0, 4.8 ± 0.3, 8.6 ± 0.3

CO[C@@H](F)[Si@H](C)Cl < CO[C@@H](F)[Si@@H](C)Cl < COC(C)(F)[SiH2]Cl < COC(F)(Cl)[SiH2]C
0.0, 0.5 ± 0.5, 8.6 ± 0.5, 34.4 ± 0.5

CC(=O)OC(Br)CC(F)(F)F < CC(=O)OC(CBr)C(F)(F)F < C=C(O)OC(CBr)C(F)(F)F
0.0, 2.4 ± 0.8, 30.5 ± 0.8

CC1C=CC(=[OH+])C1 < C=C1C(=[OH+])CC1C < C#CC(=[OH+])CCC < CCCC#CC=[OH+] < C=C1[O+]=C1CCC < C#CC(O)C[CH+]C
0.0, 33.0 ± 0.3, 48.7 ± 0.3, 50.5 ± 0.3, 72.3 ± 0.3, 78.4 ± 0.3

C=C(NCC)C(C)=O < CCNC1=C(C)OC1 < CCN=C=C(C)OC
0.0, 35.5 ± 0.6, 38.5 ± 0.6

C[C@@]1(Cl)NNCC(=N)[C@H]1O < CC(Cl)NNCC(=N)C=O < C=C(N)[C@@H](O)[C@](C)(Cl)N=N < C[C@@]1(Cl)NN2C[C@@]2(N)[C@H]1O < C=C(Cl)NNC/C(N)=C/O
0.0, 10.8 ± 0.7, 16.5 ± 0.7, 21.4 ± 0.7, 24.3 ± 0.7

O=COCCCCO < O=CC(O)CCCO < O=CC(CO)CCO
0.0, 8.7 ± 0.3, 11.6 ± 0.3

CC(C)CCOC=O < CC1(C)CCOC1O < CC(CC=O)CCO
0.0, 3.2 ± 0.3, 14.1 ± 0.3